Calculated relative energies of isomers, eV (gas phase, electronic energies; best shapes found; from a machine-learned potential, ±0.03 eV)

CS[C@@H]1O[C@](C)(O)CN1ON < CSC(O)N(CC(C)=O)ON < C=C(O)CN(ON)C(O)SC
0.00, 0.17, 0.74